Isomers, calculated energies in kJ/mol (gas phase, no zero-point energy; best shapes found; machine-learned potential, ±3 kJ/mol)

| isomer | energy |
|---|---|
| O=C(Cl)/N=C1\CCCO1 | 0 |
| O=C=NC1(Cl)CCCO1 | 1 |
| O=C1N=C(Cl)CCCO1 | 16 |
| C=CCC(O)(Cl)N=C=O | 37 |
| O=CCC/C(Cl)=N\C=O | 73 |

---

| isomer | energy |
|---|---|
| CC(C)C1CCC(=O)N1 | 0 |
| CC(C)C1CCC(O)=N1 | 48 |
| CCC(N=C=O)C(C)C | 48 |
| CC(C)=CCCC(N)=O | 52 |
| CCC(=O)/N=C/C(C)C | 92 |
| CCC(=O)/N=C\C(C)C | 97 |
| CC(C)C(=O)CCC=N | 104 |
| CC(C)C(=N)CCC=O | 124 |